Calculated relative energies of isomers, kJ/mol (gas phase, electronic energies; best shapes found; ±2 kJ/mol)

isomer,energy
C=CCC([O-])CCl,0
C=C[CH-]C(O)CCl,52
C=CCC(O)[CH-]Cl,93
C=[C-]CC(O)CCl,115
ClCC1C[CH-]CO1,118